Calculated relative energies of isomers, kcal/mol (electronic energies, gas phase; best shapes found; machine-learned potential, ±1.1 kcal/mol)

N=COCC(CON=O)Cc1ccccc1 < O=[N+]([O-])N[C@@H]1C[C@H](Cc2ccccc2)CO1 < [O-]/[N+](O)=N\[C@@H]1C[C@H](Cc2ccccc2)CO1
0, 5, 14